Computed reactions, easiest found (gas phase, no zero-point energy; reactants and products apart; ±2 kJ/mol)

# CBC.CC(C)C#N
1. CB(C)/N=C\C(C)C; barrier 38 kJ/mol, energy change -148 kJ/mol  (addition)
2. CB(C)CC(C)C#N.[H][H]; barrier 136 kJ/mol, energy change 13 kJ/mol
3. CBCC(=N)C(C)C; barrier 345 kJ/mol, energy change -19 kJ/mol  (addition)
# CBC.N#COc1ccccc1
1. CB(C)C1(OC#N)C=CC=CC1; barrier 118 kJ/mol, energy change -1 kJ/mol  (addition)
2. CB(C)C1C=CCC=C1OC#N; barrier 177 kJ/mol, energy change -10 kJ/mol  (addition)
3. CBCC1(OC#N)C=CCC=C1; barrier 287 kJ/mol, energy change 30 kJ/mol  (addition)
# CBC.CP(C)C#N
1. CB(C)CP(C)C#N.[H][H]; barrier 121 kJ/mol, energy change 2 kJ/mol
2. CB(C)C#N.CPC; barrier 138 kJ/mol, energy change -43 kJ/mol
3. C.CBCP(C)C#N; barrier 157 kJ/mol, energy change -13 kJ/mol
4. CP/C(C)=N\B(C)C; barrier 262 kJ/mol, energy change -136 kJ/mol